Lowest calculated barriers found (electronic energies, gas phase; reactants and products apart; closed-shell steps only)

**CCNN(C)C#CC(N)F**
* CCNN(C)C#CC=N.F, energy change +10.8 ± 0.7 kcal/mol; Ea = 35.6 ± 0.7 kcal/mol  (loss of hydrogen fluoride)
* CC=N.CN=C=CC(N)F, energy change -23.2 ± 0.7 kcal/mol; Ea = 39.1 ± 0.7 kcal/mol
* CC/N=[N+](C)/[C-]=C/C(N)F, energy change +16.9 ± 0.7 kcal/mol; Ea = 61.5 ± 0.7 kcal/mol  ([1,4] hydrogen shift)
* CC/N=[N+](C)\[C-]=C\C(N)F, energy change +5.7 ± 0.7 kcal/mol; Ea = 63.2 ± 0.7 kcal/mol  ([1,4] hydrogen shift)
* C#CN(C)NCC.N=CF, energy change +18.9 ± 0.7 kcal/mol; Ea = 85.7 ± 0.7 kcal/mol

**C=C(O)/C(=N\S)C(O)O[SiH3]**
* C/C(O)=C1/C(O)O[SiH2]N1S, energy change -31.0 ± 0.7 kcal/mol; Ea = 49.5 ± 0.7 kcal/mol
* C=C(O)/C(C=O)=N\S.O[SiH3], energy change +8.6 ± 0.7 kcal/mol; Ea = 51.7 ± 0.7 kcal/mol
* C=C=C(N=S)C(O)O[SiH3].O, energy change +45.5 ± 2.1 kcal/mol; Ea = 56.9 ± 0.7 kcal/mol  (loss of water)
* C[C@]1(O)O[C@H](O[SiH3])/C1=N/S, energy change +6.0 ± 0.7 kcal/mol; Ea = 57.7 ± 0.7 kcal/mol
* CC(=O)/C(=N\S)C(O)O[SiH3], energy change -8.6 ± 0.7 kcal/mol; Ea = 60.5 ± 0.7 kcal/mol  ([1,3] hydrogen shift)

**C=C/C=C/NO.OC1NNP1F**
* CC/C=C/NO.OC1=NNP1F, energy change -6.6 ± 0.8 kcal/mol; Ea = 42.1 ± 0.9 kcal/mol
* ONC/C=C/COC1NNP1F, energy change -5.2 ± 0.8 kcal/mol; Ea = 73.2 ± 0.8 kcal/mol  (addition)

**C=NC(C#N)OB(C)N**
* CB1NCNC(C#N)O1, energy change -13.3 ± 0.6 kcal/mol; Ea = 52.0 ± 0.7 kcal/mol
* C#N.CB(N)OC=C=N, energy change +31.6 ± 0.6 kcal/mol; Ea = 59.2 ± 0.7 kcal/mol  (loss of hydrogen cyanide)
* CB1NC2=NCNC2O1, energy change -11.6 ± 0.7 kcal/mol; Ea = 64.5 ± 0.7 kcal/mol
* CB(N)OC1[C]NC=N1, energy change +27.4 ± 0.6 kcal/mol; Ea = 72.7 ± 0.6 kcal/mol
* C=NC1OB(C)NC1=N, energy change -11.7 ± 0.7 kcal/mol; Ea = 76.1 ± 0.6 kcal/mol
* C#N.CB(N)C(O)C#N, energy change +28.0 ± 0.6 kcal/mol; Ea = 88.9 ± 0.8 kcal/mol  (loss of hydrogen cyanide)
* CB(N)OC1N=CC1=N, energy change +15.4 ± 0.6 kcal/mol; Ea = 97.7 ± 0.6 kcal/mol

**NCN1PCCC=C1N**
* C=N.NC1=NPCCC1, energy change +12.1 ± 0.6 kcal/mol; Ea = 45.0 ± 0.6 kcal/mol
* [NH-]C1=CCCP[NH+]1CN, energy change +45.3 ± 0.6 kcal/mol; Ea = 58.7 ± 0.7 kcal/mol  ([1,3] hydrogen shift)
* N=C1CCCPN1CN, energy change -8.8 ± 0.6 kcal/mol; Ea = 59.9 ± 0.6 kcal/mol  ([1,3] hydrogen shift)
* C=N.NC1=CCCPN1, energy change +18.7 ± 0.6 kcal/mol; Ea = 61.5 ± 0.7 kcal/mol

**CSC1SN1O.ClC1[BH2-][S+]1N=C1OOO1**
* CS/C=N/O.ClC1[BH2-][S+]1/N=C1/OOSO1, energy change -64.0 ± 1.1 kcal/mol; Ea = 5.4 ± 1.1 kcal/mol

**C=CC/C(C#CC)=N/N**
* C=CCC(C)=C=C=NN, energy change +15.5 ± 0.6 kcal/mol; Ea = 39.7 ± 0.7 kcal/mol  ([3,3] sigmatropic shift)
* C=CCC(=C=CC)N=N, energy change +10.4 ± 0.6 kcal/mol; Ea = 41.8 ± 0.6 kcal/mol  ([1,5] hydrogen shift)

**CC1=CC(C)(F)ON1**
* Cc1cc(C)on1.F, energy change -13.1 ± 0.6 kcal/mol; Ea = 36.0 ± 0.6 kcal/mol  (loss of hydrogen fluoride)
* C=C1C=C(C)NO1.F, energy change +17.2 ± 0.6 kcal/mol; Ea = 40.4 ± 0.6 kcal/mol  (loss of hydrogen fluoride)
* CC1=C=C(C)ON1.F, energy change +47.8 ± 0.6 kcal/mol; Ea = 42.4 ± 0.6 kcal/mol  (loss of hydrogen fluoride)
* C.Cc1cc(F)on1, energy change +2.9 ± 0.6 kcal/mol; Ea = 75.5 ± 0.6 kcal/mol  (loss of methane)